Lowest calculated barriers found (gas phase, electronic energies; reactants and products apart; closed-shell steps only; from a machine-learned potential)

reaction, barrier, reaction energy (kcal/mol)
Oc1c[nH]nc1C#CF>>[O-]C1=C[NH+]=NC1=C=CF,41.7 ± 0.7,10.8 ± 0.6
Oc1c[nH]nc1C#CF>>Oc1cn[nH]c1C#CF,48.4 ± 0.6,0.2 ± 0.6
Oc1c[nH]nc1C#CF>>O=C1CNN=C1C#CF,76.5 ± 0.7,11.7 ± 0.6
Oc1c[nH]nc1C#CF>>OC1=[C-][NH2+]N=C1C#CF,88.0 ± 0.6,66.3 ± 0.6
C#CSC1(F)CCC1=O>>FC1=C(OC=C=S)CC1,40.0 ± 0.7,16.1 ± 0.6
C#CSC1(F)CCC1=O>>C=C=S.O=C1CC=C1F,41.9 ± 0.6,9.7 ± 0.6
C#CSC1(F)CCC1=O>>C#CSC(F)=C=O.C=C,55.1 ± 0.7,42.2 ± 0.6
C#CSC1(F)CCC1=O>>O=C1[C@@H]2[C]S[C@@]1(F)CC2,56.2 ± 2.1,-1.8 ± 0.6
C#CSC1(F)CCC1=O>>O=C1[C@@H]2C[C]S[C@@]1(F)C2,57.0 ± 2.1,10.7 ± 0.6
C#CSC1(F)CCC1=O>>C#CSC1=CCC1=O.F,64.6 ± 0.6,11.1 ± 0.6
C#CSC1(F)CCC1=O>>C=C1S[C@@]2(F)C[C@@H]1C2=O,108.5 ± 0.6,-24.5 ± 0.7
CN(C)/C=C/CF.S>>CN(C)C(S)CCF,25.3 ± 0.6,-17.4 ± 0.6
CN(C)/C=C/CF.S>>CN(C)CC(S)CF,55.3 ± 0.6,-15.6 ± 0.6
C=COC.CN(C)/C=C\S(C)=O>>C=C(OC)C([CH-][S+](C)O)N(C)C,58.8 ± 0.8,3.7 ± 0.8